Isomers, calculated energies in eV (gas phase, no zero-point energy; best shapes found; ±0.03 eV)

C[C@@H]1[C@@H](C[C@H](Br)ON)P1C < C/P=C(/C)CCC(Br)ON < CP/C(C)=C\CC(Br)ON
0.00, 0.08, 0.09

SCC[C@@]1(Br)C[C@H](S)CO1 < CC(Br)(CCS)O/C=C/S < CC(Br)(CCS)OCC=S
0.00, 0.74, 0.76